Computed reactions and their energies (gas phase, electronic energies; reactants and products apart; closed-shell steps only)

reaction, reaction energy (kJ/mol)
CC1=NCCC2C=C12>>C=CC=C=C(C)N=C  -24 ± 2
CC1=NCCC2C=C12>>CC1=C2CC2CC=N1  -48 ± 2
CC1=NCCC2C=C12>>CC1=C=CC=CCN1  -37 ± 2
CC1=NCCC2C=C12>>C=C1C=CCN=C1C  -200 ± 2
CC1=NCCC2C=C12>>CC1=C=CCCC=N1  -39 ± 2
CC1=NCCC2C=C12>>CC1=C2C=C2CCN1  +80 ± 2
CO/C=C1/CCCC(N)=C1C>>C=[O+][CH-]C1=C(C)C(N)CCC1  +205 ± 9
CCC(=O)CC(C)F>>C/C=C/C(=O)CC.F  +55 ± 2
CCC(=O)CC(C)F>>C/C=C\C(=O)CC.F  +64 ± 2
CCC(=O)CC(C)F>>C=CCC(=O)CC.F  +73 ± 2
CCC(=O)CC(C)F>>C=C(O)CC.C=CF  +165 ± 2
CCC(=O)CC(C)F>>CC/C(O)=C\C(C)F  +50 ± 2
CCC(=O)CC(C)F>>CC/C(O)=C/C(C)F  +42 ± 2
CCC(=O)CC(C)F>>C/C=C(\O)CC(C)F  +40 ± 2
CCC(=O)CC(C)F>>C=C.CC(F)CC=O  +139 ± 2
C[C@@]1(Cl)O[C@@H](S)CCP1>>CC1=PCCC(S)O1.Cl  +59 ± 3
C[C@@]1(Cl)O[C@@H](S)CCP1>>CC(O)(Cl)PCCC=S  +59 ± 3
C[C@@]1(Cl)O[C@@H](S)CCP1>>C/C(Cl)=P/CCC(O)S  +52 ± 3
C[C@@]1(Cl)O[C@@H](S)CCP1>>C=C(Cl)PCCC(O)S  +69 ± 3
C=C=C1N[C@@H](C)[C@H](F)C1=O>>C[C@@H]1Nc2ccoc2[C@H]1F  -76 ± 3
C=C=C1N[C@@H](C)[C@H](F)C1=O>>C=C=C1[NH2+]C(C)C(F)=C1[O-]  +194 ± 3
C=C=C1N[C@@H](C)[C@H](F)C1=O>>C=C=C1N[C@H]2C[C@]1(O)[C@H]2F  +91 ± 3
C=C=C1N[C@@H](C)[C@H](F)C1=O>>C=C=C1NC(C)C(F)=C1O  +41 ± 3
C=C=C1N[C@@H](C)[C@H](F)C1=O>>C=C=C1NC(C)(F)C=C1O  -20 ± 3
C=C=C1N[C@@H](C)[C@H](F)C1=O>>C=C=C=C(O)C(F)C(C)=N  +97 ± 3
C=C/C(=C(\C)CO)C(C)(C)N>>C=C(C)N.CC=C=C(C)CO  +108 ± 3
C=C/C(=C(\C)CO)C(C)(C)N>>C=C/C=C(\C)CO.CC(C)=N  +38 ± 3
ClNC1CO1.N/C(Cl)=N\S>>N[C@@](Cl)(NS)N(Cl)[C@H]1CO1  -26 ± 3
C=C1COCC(=O)C1>>C=C(C)CC(=O)C=O  +2 ± 1
C=C1COCC(=O)C1>>C=C1COCC1C=O  +26 ± 1